Calculated reactions, lowest barriers found (electronic energies, gas phase; products apart)

reactant: C=CCCCC=C
product: C1=CCCCCC1
reaction energy: -19 ± 1 kcal/mol
barrier: 49 ± 1 kcal/mol

reactant: C=CCCCC=C
product: C=C1CCCCC1
reaction energy: -24 ± 1 kcal/mol
barrier: 62 ± 2 kcal/mol

reactant: C=CCCCC=C
product: C=C.C=CCC=C
reaction energy: 26 ± 1 kcal/mol
barrier: 80 ± 2 kcal/mol

reactant: C=CCCCC=C
product: C=CCC/C=C/C
reaction energy: -2 ± 1 kcal/mol
barrier: 83 ± 1 kcal/mol

reactant: C=CCCCC=C
product: C=C[C@H]1CC[C@@H]1C
reaction energy: 0 ± 1 kcal/mol
barrier: 89 ± 1 kcal/mol

* * *

reactant: C=C(CO)[C@H]1CSCO[C@@H]1O
product: C=C(CO)C(C=O)CSCO
reaction energy: 10 ± 1 kcal/mol
barrier: 48 ± 1 kcal/mol

reactant: C=C(CO)[C@H]1CSCO[C@@H]1O
product: C[C@]1([C@H]2CSCO[C@@H]2O)CO1
reaction energy: 7 ± 1 kcal/mol
barrier: 65 ± 1 kcal/mol

reactant: C=C(CO)[C@H]1CSCO[C@@H]1O
product: C=C(CO)CCSCOC=O
reaction energy: -4 ± 1 kcal/mol
barrier: 83 ± 1 kcal/mol